Calculated start, saddle point and product (electronic energies, gas phase; ±0.6 kcal/mol)

CNC(F)(F)C(C)S → C/N=C(\F)C(C)S.F (loss of hydrogen fluoride)

Start (Å)
C -0.85 -0.70 -2.37
N -0.80 0.09 -1.14
C 0.07 -0.40 -0.15
F -0.33 -1.66 0.19
F 1.35 -0.56 -0.62
C 0.10 0.45 1.12
C 1.15 -0.06 2.09
S 0.42 2.20 0.78
H -1.58 -0.25 -3.04
H 0.12 -0.75 -2.88
H -1.18 -1.70 -2.14
H -0.56 1.06 -1.33
H -0.90 0.37 1.55
H 2.15 0.11 1.70
H 1.02 -1.13 2.25
H 1.05 0.46 3.04
H -0.84 2.56 0.53

Saddle point (Å), 44.6 kcal/mol above the start
C -0.59 -0.88 -2.44
N -0.52 0.01 -1.29
C -0.33 -0.39 -0.10
F -0.47 -1.68 0.13
F 1.70 0.62 -0.66
C -0.16 0.43 1.13
C 0.96 -0.11 2.01
S 0.08 2.18 0.71
H -1.13 -0.37 -3.24
H 0.42 -1.10 -2.77
H -1.11 -1.79 -2.18
H -0.04 0.91 -1.41
H -1.12 0.34 1.65
H 1.90 0.04 1.47
H 0.81 -1.16 2.23
H 0.97 0.44 2.94
H -1.00 2.59 1.39

Product (Å), 6.0 kcal/mol from the start
C -0.11 -1.02 -2.33
N -0.08 -0.11 -1.19
C -0.46 -0.48 -0.06
F -0.91 -1.73 0.17
F 1.07 1.97 -2.42
C -0.48 0.32 1.20
C 0.55 -0.23 2.19
S -0.18 2.07 0.78
H -0.68 -0.55 -3.12
H 0.91 -1.16 -2.68
H -0.55 -1.99 -2.09
H 0.66 1.35 -1.85
H -1.48 0.23 1.62
H 1.55 -0.11 1.80
H 0.36 -1.28 2.39
H 0.48 0.32 3.13
H -0.27 2.48 2.05

Bond lengths, start to saddle to product (Å; atoms in order): N2–H12 1.01, 1.03, 1.76; C3–F5 1.38, 2.34, 3.74; F5–H12 2.60, 1.93, 0.94


CC[C@H](N)[C@H](C)NO → CC[C@H](N)[C@H](C)[NH2+][O-] ([1,2] hydrogen shift)

Start (Å)
C 1.28 1.02 1.82
C 0.52 -0.28 1.64
C -0.62 -0.19 0.62
N -1.20 -1.53 0.47
C -0.18 0.33 -0.75
C -1.34 0.41 -1.72
N 0.91 -0.53 -1.21
O 1.26 -0.13 -2.55
H 0.61 1.86 2.03
H 1.99 0.94 2.64
H 1.85 1.27 0.92
H 0.08 -0.58 2.59
H 1.20 -1.07 1.33
H -1.36 0.53 1.00
H -1.27 -1.98 1.37
H -2.13 -1.48 0.09
H 0.24 1.33 -0.62
H -1.01 0.80 -2.68
H -2.12 1.08 -1.33
H -1.79 -0.57 -1.89
H 0.52 -1.46 -1.33
H 2.20 0.04 -2.47

Saddle point (Å), 46.4 kcal/mol above the start
C 1.35 1.09 1.72
C 0.61 -0.23 1.57
C -0.58 -0.18 0.62
N -1.14 -1.53 0.50
C -0.22 0.33 -0.78
C -1.42 0.40 -1.71
N 0.80 -0.55 -1.34
O 1.22 -0.10 -2.73
H 0.66 1.90 1.98
H 2.10 1.02 2.51
H 1.86 1.37 0.80
H 0.25 -0.56 2.55
H 1.30 -1.01 1.22
H -1.30 0.54 1.03
H -1.18 -1.97 1.41
H -2.09 -1.51 0.15
H 0.23 1.32 -0.70
H -1.09 0.76 -2.68
H -2.17 1.08 -1.31
H -1.87 -0.58 -1.85
H 0.50 -1.51 -1.39
H 1.84 -0.26 -1.63

Product (Å), 18.2 kcal/mol from the start
C 1.41 1.16 1.62
C 0.70 -0.19 1.51
C -0.53 -0.17 0.60
N -1.06 -1.53 0.52
C -0.25 0.33 -0.82
C -1.48 0.39 -1.69
N 0.76 -0.56 -1.48
O 1.07 -0.16 -2.75
H 0.71 1.94 1.90
H 2.19 1.12 2.38
H 1.88 1.45 0.68
H 0.37 -0.50 2.50
H 1.39 -0.96 1.18
H -1.25 0.54 1.04
H -1.08 -1.95 1.44
H -2.01 -1.53 0.17
H 0.22 1.31 -0.79
H -1.21 0.78 -2.66
H -2.23 1.03 -1.23
H -1.91 -0.60 -1.83
H 0.37 -1.50 -1.46
H 1.60 -0.58 -0.90

Bond lengths, start to saddle to product (Å; atoms in order): O8–H22 0.96, 1.28, 1.97; N7–H22 1.89, 1.12, 1.02


CN1SCCC1C#N → C=NC(C#N)CCS

Start (Å)
C -0.05 0.57 -2.13
N 0.53 0.45 -0.80
S -0.04 1.75 0.24
C 0.07 0.75 1.75
C 0.69 -0.57 1.32
C 0.22 -0.80 -0.11
C -1.22 -1.14 -0.13
N -2.35 -1.39 -0.16
H 0.34 -0.25 -2.74
H -1.14 0.53 -2.12
H 0.27 1.51 -2.57
H 0.68 1.26 2.49
H -0.93 0.60 2.14
H 0.41 -1.39 1.98
H 1.78 -0.49 1.29
H 0.76 -1.61 -0.60

Saddle point (Å), 60.0 kcal/mol above the start
C -0.17 0.52 -1.95
N 0.91 -0.18 -1.34
S -0.12 2.42 0.73
C -0.26 0.79 1.50
C 0.79 -0.25 1.13
C 0.56 -1.00 -0.20
C -0.80 -1.56 -0.22
N -1.88 -1.98 -0.24
H -1.07 -0.09 -2.11
H -0.47 1.35 -1.28
H 0.16 0.96 -2.88
H -0.19 1.01 2.57
H -1.27 0.41 1.35
H 0.81 -1.00 1.92
H 1.78 0.21 1.08
H 1.26 -1.84 -0.20

Product (Å), 2.6 kcal/mol from the start
C -0.24 -0.04 -2.19
N 0.65 0.02 -1.29
S -0.02 2.57 0.82
C -0.45 0.89 1.34
C 0.67 -0.14 1.16
C 0.60 -0.90 -0.16
C -0.58 -1.80 -0.17
N -1.52 -2.46 -0.21
H -1.07 -0.75 -2.19
H 0.43 2.24 -0.40
H -0.17 0.66 -3.02
H -0.69 0.99 2.39
H -1.35 0.56 0.83
H 0.62 -0.88 1.96
H 1.64 0.35 1.22
H 1.49 -1.54 -0.24

Changing bonds at start, saddle and product (Å; atoms numbered as listed): C1–H10 1.09, 1.11, 2.98; N2–S3 1.76, 3.48, 3.38; S3–H10 2.88, 2.30, 1.34